Isomers by computed energy, kJ/mol (gas phase, no zero-point energy; best shapes found)

isomer,energy
CC1=C(N=N)CC1,0
C=C(C)C=C=NN,7 ± 2
C=CC(C)=C=NN,13 ± 2
C=C1CC=C1NN,31 ± 2
C[C@]12C[C@H]1/C2=N\N,98 ± 2

isomer,energy
OC(CS)c1ccccc1,0
SC[C@H]1O[C@]12C=CC=CC2,185 ± 3
SC[C@H]1O[C@H]2CC=CC=C12,209 ± 3

isomer,energy
C[C@H](Cl)[C@H](O)CO,0
OCC(O)CCCl,6 ± 2
OCC(CO)CCl,22 ± 2

isomer,energy
N#CP(Cl)OC(=N)P,0
N=C1P(Cl)OC2NP12,8 ± 2
N=C1N2PC2OP1Cl,34 ± 2
N#CP(Cl)OC1NP1,43 ± 2

isomer,energy
C#CC#C/C=C(/C)N,0
C#CC=C=CC(C)=N,30 ± 2
C=C=C=C=CC(C)=N,37 ± 2

isomer,energy
Nc1ccc(CC(O)F)cc1,0
NC1=CC=C2C[C@H](F)O[C@H]2C1,100 ± 3
N=C1C=CC(CC(O)F)=CC1,115 ± 3

isomer,energy
O=C1CN=C(F)C1,0
O=C1C=C(F)NC1,5 ± 2
OC1=CC(F)=NC1,24 ± 2
OC1=CN=C(F)C1,52 ± 2
C=N/C(F)=C\C=O,102 ± 2
C=C(F)/N=C\C=O,127 ± 2
O=C1CN2[C@H](F)[C@@H]12,190 ± 2

isomer,energy
CC1=NN(C(=O)F)C(C)C1,0
C=C1CC(C)N(C(=O)F)N1,75 ± 3
C=CC/C(C)=N\NC(=O)F,92 ± 3
C=CC/C(C)=N\N=C(\O)F,159 ± 3
CC1=C[C@H](C)N2N1[C@@]2(O)F,197 ± 3

isomer,energy
CCCC(O)S(C)(=O)=O,0
CCCC(OC)S(=O)O,77 ± 3
C=S(=O)(O)C(O)CCC,199 ± 3
CCCC(O)=S(C)(=O)O,236 ± 3
C[SH]1(=O)OCCCC1O,271 ± 3

isomer,energy
O=C1C=C(O)CCC1,0
CC1CC(=O)CC1=O,2 ± 1
C=CC(=O)CC(C)=O,68 ± 1
C=C1CC(=O)CCO1,83 ± 1
C=CC(=O)CC(=C)O,112 ± 1
C=C(O)CCC=C=O,137 ± 1
C=CC1(O)CC(=O)C1,146 ± 1
C=C(O)[C@H]1C(=O)[C@H]1C,212 ± 1
C=C=C(O)CC(=C)O,227 ± 1